Addition, calculated (electronic energies, gas phase; relative to separate molecules; closed-shell steps only; from a machine-learned potential)

(barrier; kcal/mol)
C=C(C)COC.C=[O+][O-] | C=C(CCOO)COC | 26.3 ± 0.4
C=CCCOC.F | COCCC(C)F | 41.0 ± 0.5
C=CO.COCS | COCSC(C)O | 45.1 ± 0.5
C#CCOC.C=CO | COC=C=CC(C)O | 35.0 ± 0.3
COCc1ccc(N)cc1.Cl | COCC1=C[C@H](Cl)[C@@H](N)C=C1 | 56.1 ± 0.8
C=CCOC.NO | COCC(C)NO | 45.5 ± 0.5